Isomers, calculated energies in kcal/mol (electronic energies, gas phase; best shapes found; ±0.5 kcal/mol)

C/N=C(\F)CCN < CN/C(F)=C\CN < CNC1(F)CCN1
0, 11, 12